Easiest reactions found, calculated (gas phase, electronic energies; closed-shell steps only; ±2 kcal/mol)

reaction, barrier, reaction energy (kcal/mol)
CC1=C(N)C=C=C1 >> CC1=CC=C=C1N  56.5  1.5
CC1=C(N)C=C=C1 >> CC1C=C=CC1=N  68.1  2.3
CC1=C(N)C=C=C1 >> C=C1C=CC=C1N  68.4  -58.3
CC1=C(N)C=C=C1 >> CC1=CC=CC1=N  70.8  -60.4
CC1=C(N)C=C=C1 >> CC1=C=CC=C1N  75.0  -0.1